Loss of methanol, calculated (gas phase, electronic energies; closed-shell steps only; machine-learned potential, ±3 kJ/mol)

barrier in kJ/mol
CO[C@H](O)CC[C@@H](C)N → CC(N)CCC=O.CO: 187
CO[C@](C)(N)[C@@H]1CO1 → CC(=N)C1CO1.CO: 227
C/C=C(\CN(C)OC)OC → C=NC/C(=C\C)OC.CO: 258
C/C=C(\CN(C)OC)OC → C/C=C(\C=N\C)OC.CO: 259
C/C=C\C(=O)N(CC=O)OC → C/C=C\C(=O)/N=C\C=O.CO: 263
COC(=O)/C=[O+]\CC(C)(C)C → CC(C)(C)C[O+]=C=C=O.CO: 287
COC(=O)C/N=C(\[O-])O → CO.O=C=C/N=C(\[O-])O: 296
C/C(CCl)=N\CCO → C=NC(=C)CCl.CO: 315
COC1(C)NS1 → C=C1NS1.CO: 340
C=C(OC)PC(C)(C)C → C#CPC(C)(C)C.CO: 445